Computed reactant, transition state and product (gas phase, electronic energies; ±0.018 eV)

C=C(C)CC(=O)C(=O)CO → C=C(C)CC(O)=C=O.C=O (loss of formaldehyde)

Start (Å)
C -1.69 -2.30 0.22
C -0.45 -1.81 0.19
C 0.68 -2.51 -0.51
C -0.11 -0.52 0.88
C 0.20 0.61 -0.07
O 0.10 0.55 -1.27
C 0.72 1.91 0.57
O 1.29 1.88 1.63
C 0.55 3.17 -0.26
O -0.71 3.24 -0.89
H -2.48 -1.78 0.74
H -1.94 -3.23 -0.27
H 0.34 -3.43 -0.97
H 1.12 -1.87 -1.27
H 1.47 -2.75 0.21
H 0.76 -0.63 1.54
H -0.92 -0.18 1.52
H 1.38 3.23 -0.97
H 0.63 4.02 0.42
H -0.72 2.55 -1.56

Saddle point (Å), 2.32 eV above the start
C -1.80 -2.05 0.29
C -0.55 -1.59 0.20
C 0.58 -2.39 -0.36
C -0.21 -0.20 0.69
C 0.57 0.56 -0.35
O 0.08 0.76 -1.53
C 1.58 1.40 0.09
O 2.66 1.71 0.42
C 0.20 2.97 0.07
O -0.66 2.87 -0.87
H -2.60 -1.44 0.67
H -2.04 -3.06 -0.03
H 0.26 -3.40 -0.59
H 0.96 -1.93 -1.27
H 1.41 -2.44 0.35
H 0.38 -0.26 1.61
H -1.13 0.35 0.91
H 1.08 3.60 -0.09
H -0.14 2.88 1.11
H -0.42 1.80 -1.44

Product (Å), 1.59 eV from the start
C -1.68 -2.07 -0.08
C -0.41 -1.71 0.07
C 0.74 -2.52 -0.45
C -0.05 -0.43 0.79
C 0.75 0.50 -0.08
O 0.24 0.91 -1.30
C 1.96 0.91 0.25
O 3.04 1.25 0.54
C -0.53 3.76 0.13
O -1.37 2.96 -0.21
H -2.49 -1.46 0.29
H -1.94 -2.99 -0.59
H 0.39 -3.44 -0.91
H 1.30 -1.95 -1.19
H 1.44 -2.77 0.35
H 0.54 -0.66 1.68
H -0.96 0.07 1.12
H 0.51 3.66 -0.18
H -0.79 4.62 0.76
H -0.48 1.53 -1.12

Changing bonds at start, saddle and product (Å; atoms numbered as listed): C7–C9 1.52, 2.09, 3.79; O10–H20 0.96, 1.24, 1.91; O6–H20 2.18, 1.16, 0.97